Computed barriers and reaction energies (gas phase, electronic energies; reactants and products apart; closed-shell steps only; machine-learned potential, ±0.5 kcal/mol)

reactant: C/C(=C(\C(C)C)[O:2][SiH3:3])[NH2:1]
product: C/C(=C(\C(C)C)[OH:2])[NH:1][SiH3:3]
bonds: broken N1–H4, O2–Si3; formed N1–Si3, O2–H4
barrier: 53.0 kcal/mol
reaction energy: 8.4 kcal/mol

reactant: C1NC1C[C:1]#[N:2].[OH2:3]
product: C1NC1C[C:1](=[NH:2])[OH:3]
bonds: broken O3–H4; formed C1–O3, N2–H4
barrier: 55.8 kcal/mol
reaction energy: -9.0 kcal/mol

reactant: NCC1[CH:1]=[C:2]1[PH2:3]
product: NC[C@@H]1[C@@H:1]2[C@H:2]1[PH:3]2
bonds: broken P3–H4; formed C1–P3, C2–H4
barrier: 46.4 kcal/mol
reaction energy: -13.5 kcal/mol

reactant: PC1=[CH:4][CH:3]1[CH2:2][NH2:1]
product: PC1=[CH:3][CH2:4]1.[NH:1]=[CH2:2]
bonds: broken N1–H5, C2–C3; formed C4–H5
barrier: 50.3 kcal/mol
reaction energy: 23.7 kcal/mol

reactant: P[C:4]1=C[CH:3]1[CH2:2][NH2:1]
product: P[CH:4]1C=[CH:3]1.[NH:1]=[CH2:2]
bonds: broken N1–H5, C2–C3; formed C4–H5
barrier: 54.8 kcal/mol
reaction energy: 29.3 kcal/mol

reactant: P[C:3]1=[CH:2]C1C[NH2:1]
product: P[C@:3]12[C@H](C[NH:1]1)[CH2:2]2
bonds: broken N1–H4; formed N1–C3, C2–H4
barrier: 55.7 kcal/mol
reaction energy: -11.3 kcal/mol

reactant: NC[CH:1]1C=[C:2]1[PH2:3]
product: NC[CH2:1]C=[C:2]=[PH:3]
bonds: broken C1–C2, P3–H4; formed C1–H4
barrier: 62.6 kcal/mol
reaction energy: -22.2 kcal/mol